Dissociation, calculated reaction energy and barrier (gas phase, electronic energies; products in contact; closed-shell steps only)

(reaction energy, barrier; kcal/mol)
CON/C(=N/CCl)SCSN>>C=[S+]N.CON/C([S-])=N/CCl  +39.4 ± 0.8  42.1 ± 0.8
NC#CC(N)(Cl)N1CC1>>NC#CC(N)=[N+]1CC1.[Cl-]  -4.6 ± 0.6  16.8 ± 0.7
CC(C)(C)/C=[NH+]\C(C)(C)C>>C[C+](C)C.[CH]NC(C)(C)C  +77.3 ± 0.8  94.6 ± 0.8
CN([C@](C)(O)F)[C@]1(Cl)CN1>>CN(C1=[NH+]C1)C(C)(O)F.[Cl-]  +9.5 ± 0.7  11.5 ± 0.7
CC(O)(CCBr)N(N)S>>CC(O)(CCBr)N=[NH2+].[SH-]  +30.0 ± 0.6  42.7 ± 2.1